Loss of hydrogen: 6 computed examples (gas phase, no zero-point energy; products apart; closed-shell steps only; from a machine-learned potential, ±2 kJ/mol)

(barrier, reaction energy; kJ/mol)
N/C=C(\[SiH3])OCO | N/C=C1/OCO[SiH2]1.[H][H] | 167 | -34
CCC/C(S)=C/N | CCCC(=S)C=N.[H][H] | 268 | 134
C=C[SiH2]C#CN | C=C[SiH]=C=C=N.[H][H] | 262 | 182
[BH3-]/[NH+]=C\CN | BN=CCN.[H][H] | 200 | 35
CNC(=S)C(C)CN | C/N=C1\SC1(C)CN.[H][H] | 368 | 217
C/C(N)=C(\N=O)C(C)C | CC(C)C1=NOCC1=N.[H][H] | 312 | 64